Loss of propene, calculated barrier and reaction energy (gas phase, electronic energies; products apart; closed-shell steps only)

barrier, reaction energy in kcal/mol
CCCSC(O)=C=O | C=CC.O=CC(O)=S | 43.2 ± 0.6 | 2.5 ± 0.6
CCCCC#CC(C)F | C=C=CC(C)F.C=CC | 58.7 ± 0.7 | 23.8 ± 0.7
CCC/C=C\CCCC | C=CC.C=CCCCC | 60.8 ± 0.4 | 24.1 ± 0.4
CCCN(C)/C=C\F | C/N=C\CF.C=CC | 63.1 ± 0.6 | 17.5 ± 0.6
CCCN(C)/C=C\F | C=CC.CN/C=C\F | 77.8 ± 0.6 | 17.3 ± 0.6
C=C(C)C(O)CC | C=CC.CCC=O | 89.3 ± 0.3 | 15.5 ± 0.3